Isomers by computed energy, kJ/mol (gas phase, electronic energies; best shapes found; from a machine-learned potential)

| isomer | energy |
|---|---|
| C/N=C/OC(N)N=N | 0 |
| C=NC(NN)OC=N | 4 ± 2 |
| N[C@H]1O[C@H]2NCNN21 | 13 ± 2 |
| C=NC([O-])/[N+](N)=C\N | 16 ± 2 |
| C=N[C@@H]1O[C@H](N)N1N | 34 ± 2 |

| isomer | energy |
|---|---|
| C1=CN2CCCC2C=N1 | 0 |
| C=CCC1C=NC=CN1 | 49 ± 3 |
| C=CCN1C=CNC=C1 | 101 ± 3 |
| C=CCN1C=CN[C]C1 | 229 ± 3 |

| isomer | energy |
|---|---|
| CC#CC(C)/C=C\N | 0 |
| C/C=C1\[C@@H](C)[C@@H]1C=N | 11 ± 2 |
| C=C=C1[C@@H](C)[C@H]1CN | 94 ± 2 |

| isomer | energy |
|---|---|
| C[C@@H]1CC2=CCCC[C@H]21 | 0 |
| C=CC(=C)/C(=C/C)CC | 46 ± 2 |
| C=CC1=C(CC)C(C)C1 | 57 ± 2 |
| C/C=C1/CC(C)/C1=C\C | 59 ± 2 |
| C=C1/C(=C\CC)CC1C | 69 ± 2 |
| C/C=C1/C[C@@H]2C[C@]12CC | 101 ± 2 |

| isomer | energy |
|---|---|
| C/C=N/C(C)(F)NC(F)=S | 0 |
| C/C(=N\C(C)F)NC(F)=S | 14 ± 3 |
| C/C(F)=N/C(C)SC(=N)F | 16 ± 3 |
| C/C=N/C(C)(F)/N=C(\F)S | 47 ± 3 |

| isomer | energy |
|---|---|
| C=CC1=C(C=S)OC1 | 0 |
| C/C=C1/COC1=C=S | 45 ± 2 |
| [C]1SCCC2=C1OC2 | 125 ± 2 |
| CC1C(=S)C2=C1CO2 | 192 ± 2 |

| isomer | energy |
|---|---|
| CC(=N)OC1C=NC=CN1 | 0 |
| CC1=NN2C=CNC(C2)O1 | 80 ± 3 |
| CC(=O)NN1C=CNC=C1 | 89 ± 3 |

| isomer | energy |
|---|---|
| CC(=O)C1(N)CN1N | 0 |
| C=C(O)C1(N)CN1N | 65 ± 2 |
| C[C@@]1(O)N[C@@]12CN2N | 141 ± 2 |
| CC(=O)C1(N)[CH-]N1[NH3+] | 220 ± 2 |

| isomer | energy |
|---|---|
| C=NC1(F)NCC=C(C)C1=O | 0 |
| C=NC1(F)NC=CC(C)=C1O | 9 ± 3 |
| C=N/C(F)=N/CCC(C)=C=O | 97 ± 3 |
| C=N[C@@]1(F)N2CC=C(C)[C@@]21O | 114 ± 3 |
| C=[NH+]C1=NCC=C(C)C1([O-])F | 145 ± 3 |

| isomer | energy |
|---|---|
| CCC1=CC(F)(N=O)OCS1 | 0 |
| CC/C=C1/SCOC1(F)N=O | 24 ± 3 |
| CCC#CC(F)(N=O)OCS | 168 ± 3 |